Calculated reactions, lowest barriers found (gas phase, electronic energies; products apart; closed-shell steps only; ±0.6 kcal/mol)

product, barrier, reaction energy (kcal/mol)

# CS/C=C\N=C=C=O
CSC1C=NC#CO1	66.5	57.8  (ring closure (ring of 6))
O=C=C1CSCC=N1	74.2	-37.8

# C[C@@H]1N[C@H](C(=N)Br)N(C)[C@H]1F
Br.C[C@@H]1N[C@H](C#N)N(C)[C@H]1F	38.3	8.5  (loss of hydrogen bromide)
CC1=CN(C)C(C(=N)Br)N1.F	49.3	16.8  (loss of hydrogen fluoride)

# NCB1C=CCC1
C=CCCB1CN1	52.2	17.2
B1C=CCC1.C=N	57.1	29.3
C=C/C=C\BCN	62.4	25.3